Calculated relative energies of isomers, kcal/mol (gas phase, electronic energies; best shapes found; ±0.6 kcal/mol)

| isomer | energy |
|---|---|
| FCC1=CC(=S)CCC1 | 0 |
| C=C1CCCC(S)=C1F | 1 |
| C=C1CCCC(=S)C1F | 6 |
| C=C1CCC=C(S)C1F | 7 |
| F[C@]12C[C@H]1CCCC2=S | 14 |

| isomer | energy |
|---|---|
| O/N=C(/CF)C(Cl)Br | 0 |
| O[C@]1(CF)[C@@H](Cl)N1Br | 3 |
| O=NC(Br)(CF)CCl | 14 |
| ON1[C@H](Cl)[C@@]1(Br)CF | 22 |
| O/[N+](=C/Cl)[C-](Br)CF | 44 |

| isomer | energy |
|---|---|
| C=CC(=O)CC(=C)C | 0 |
| C=C(C)CC1=CCO1 | 27 |
| CC1(C)CC12C=CO2 | 36 |

| isomer | energy |
|---|---|
| CO/C(Cl)=N/N=C\CCl | 0 |
| C=CN1COC(Cl)(Cl)N1 | 5 |
| C=C/N=N/C(Cl)(Cl)OC | 16 |
| COC(Cl)(Cl)N1CC=N1 | 21 |
| C=C=NNC(Cl)(Cl)OC | 24 |